Calculated reactions, lowest barriers found (gas phase, no zero-point energy; products apart; closed-shell steps only; machine-learned potential)

Reactions of NC(=O)C1OCOO1

| product | reaction energy (kJ/mol) | barrier (kJ/mol) |
|---|---|---|
| C=O.NC(=O)OC=O | -227 ± 2 | 154 ± 2 |
| N=C(O)C1OCOO1 | 48 ± 2 | 202 ± 2 |

---

Reactions of CCC1=C(F)CCC1C

| product | reaction energy (kJ/mol) | barrier (kJ/mol) |
|---|---|---|
| C.CCC1=CCC=C1F | 74 ± 3 | 342 ± 3 |
| CC[C@@]12[C@@H](C)C[C@@H]1[C@@H]2F | 127 ± 3 | 360 ± 3 |
| CC[C@]12[C@@H](C)C[C@H]1[C@H]2F | 131 ± 3 | 364 ± 9 |

---

Reactions of N=C=C(O)F

| product | reaction energy (kJ/mol) | barrier (kJ/mol) |
|---|---|---|
| [NH2+]=C=C([O-])F | -45 ± 2 | 120 ± 1 |
| N=CC(=O)F | -172 ± 2 | 172 ± 2 |
| F.N=C=C=O | 50 ± 2 | 228 ± 2 |
| N#CC(=O)F.[H][H] | -58 ± 2 | 237 ± 2 |
| OC1(F)C=N1 | -13 ± 2 | 257 ± 2 |